Easiest reactions found, calculated (electronic energies, gas phase; products apart; closed-shell steps only)

CCC(N)/C=C(\C)CO

| product | reaction energy (kcal/mol) | barrier (kcal/mol) |
|---|---|---|
| C=C.CC(/C=C/N)CO | +24.7 ± 0.6 | 60.5 ± 0.6 |
| C/C=C/C=C(\C)CO.N | +9.4 ± 0.6 | 75.6 ± 0.6 |
| CC[C@@H]1N[C@H]1[C@@H](C)CO | +6.7 ± 0.6 | 81.3 ± 0.6 |


O=C=C(Cl)C1CCO1

| product | reaction energy (kcal/mol) | barrier (kcal/mol) |
|---|---|---|
| O=C1OCCC=C1Cl | -45.8 ± 0.6 | 31.3 ± 0.6 |
| O=CC/C=C(/Cl)C=O | -24.6 ± 0.6 | 46.0 ± 0.6 |
| C=CC(Cl)=C=O.C=O | +9.3 ± 0.6 | 56.8 ± 2.1 |
| C=C.O=C=C(Cl)C=O | +3.6 ± 0.6 | 61.3 ± 0.6 |